Calculated relative energies of isomers, kcal/mol (gas phase, no zero-point energy; best shapes found; ±0.4 kcal/mol)

| isomer | energy |
|---|---|
| OC1CSC=C1CF | 0.0 |
| C=C1C[C@H](O)S[C@@H]1F | 1.6 |
| C=C1[C@@H](F)SC[C@H]1O | 3.0 |
| C=C(C=O)C(F)SC | 9.8 |
| C[C@@]12O[C@@H]1CS[C@@H]2F | 11.4 |
| O[C@@H]1CS[C@H]2C[C@@]12F | 11.5 |
| C/C(=C\F)C(O)C=S | 18.3 |

---

| isomer | energy |
|---|---|
| C=CC([O-])(C=C)C1CCC1 | 0.0 |
| [CH-]=CC(O)(C=C)C1CCC1 | 19.1 |
| C=[C-]C(O)(C=C)C1CCC1 | 22.6 |
| C=CC1(C=C)[CH-]CCCO1 | 22.9 |
| C=CC1(C2CCC2)[CH-]CO1 | 42.2 |
| C=CC1(C=C)OCC1C[CH2-] | 44.1 |

---

| isomer | energy |
|---|---|
| C=C(F)C=N | 0.0 |
| [C-]#[N+]C(C)F | 3.2 |
| CC1=NC1F | 15.2 |
| CC1(F)C=N1 | 18.4 |

---

| isomer | energy |
|---|---|
| CC(=P)C(=O)S | 0.0 |
| C=C(P)C(=O)S | 2.8 |
| CC(=O)C(P)=S | 4.5 |
| CC(=P)C(O)=S | 4.5 |
| C=C(P)C(O)=S | 4.8 |
| CC(=P)SC=O | 6.0 |
| CC(=S)C(=O)P | 6.5 |
| CC1(P)SC1=O | 7.5 |
| CC1(S)PC1=O | 19.6 |